Calculated reactions, lowest barriers found (gas phase, electronic energies; reactants and products apart; closed-shell steps only)

CNNC1=CS1.S=c1occn1Cl
1. CNNC(=S)[C@@H]1S[C@]12OC=CN2Cl; Ea = 1.3 ± 0.9 kcal/mol   ΔE = -53.5 ± 0.9 kcal/mol
CCC(CO)(CO)C(O)O
1. CCC(C=O)(CO)CO.O; Ea = 42.4 ± 0.4 kcal/mol   ΔE = 12.0 ± 0.4 kcal/mol  (loss of water)
2. CCC(CO)CO.O=CO; Ea = 83.8 ± 0.4 kcal/mol   ΔE = 1.9 ± 0.4 kcal/mol  (loss of formic acid)
3. C=O.CCC(CO)C(O)O; Ea = 94.1 ± 0.4 kcal/mol   ΔE = 20.8 ± 0.4 kcal/mol  (loss of formaldehyde)
COC(=N)Cc1ccc(C)cc1
1. CO.Cc1ccc(CC#N)cc1; Ea = 66.6 ± 0.8 kcal/mol   ΔE = 14.4 ± 0.8 kcal/mol  (loss of methanol)
2. COC(=N)[C@@H]1[C@@H]2C=C(C)C=C[C@@H]21; Ea = 83.1 ± 2.2 kcal/mol   ΔE = 37.6 ± 0.8 kcal/mol
3. COC1=NC2CC(C)=CC=C2C1; Ea = 100.3 ± 0.9 kcal/mol   ΔE = 20.4 ± 0.8 kcal/mol
4. COC1=NC2(C=CC(C)=CC2)C1; Ea = 101.1 ± 2.2 kcal/mol   ΔE = 42.2 ± 0.8 kcal/mol
5. COC#N.Cc1ccc(C)cc1; Ea = 104.4 ± 0.8 kcal/mol   ΔE = 29.1 ± 0.8 kcal/mol
6. COC1=N[C@@H]2C=C(C)C=C[C@H]2C1; Ea = 106.7 ± 0.9 kcal/mol   ΔE = 27.9 ± 0.8 kcal/mol
CN[C@@H]1N[C@H]2CS[C@@]12N
1. CN[C@@H]1N[C@@H](CS)C1=N; Ea = 38.9 ± 0.7 kcal/mol   ΔE = 0.8 ± 0.7 kcal/mol
2. CNC1=C(N)C(CS)N1; Ea = 41.2 ± 0.6 kcal/mol   ΔE = 4.7 ± 0.6 kcal/mol
3. C=CNC(NC)C(N)=S; Ea = 43.4 ± 0.7 kcal/mol   ΔE = -17.9 ± 0.6 kcal/mol
4. C/N=C/[C@]1(N)SC[C@@H]1N; Ea = 52.8 ± 0.6 kcal/mol   ΔE = -13.8 ± 0.6 kcal/mol
5. CN[C@H](N)[C@@]1(N)C=CS1; Ea = 67.9 ± 0.6 kcal/mol   ΔE = -5.6 ± 0.6 kcal/mol